Calculated relative energies of isomers, kcal/mol (gas phase, electronic energies; best shapes found; machine-learned potential, ±0.7 kcal/mol)

isomer,energy
C/C(C(=O)Cl)=C(/N)CC=O,0.0
CC1(C(=O)Cl)OCCC1=N,7.1
CCOC(C)(C#N)C(=O)Cl,13.1
C=C(C(=N)CCO)C(=O)Cl,15.7
C[C@@]12OCC=C1N[C@@]2(O)Cl,46.2
C/C(OCC=C=N)=C(/O)Cl,50.7